[R]C=O with pyrrole (addition): computed barriers against R (gas phase, electronic energies; relative to separate molecules; lowest routes found; ±3 kJ/mol)

R = carboxy: O=CC(=O)O.c1cc[nH]c1 → O=C(O)C(=O)C1C=CCN1

R,barrier / kJ/mol,reaction energy / kJ/mol
formyl,189,-9
trifluoromethyl,192,-6
fluoro,193,-4
carboxy,198,5
fluoromethyl,200,-9
silyl,201,-22
aminomethyl,207,-5
methylthio,213,-4
vinyl,214,1